Isomers by computed energy, kcal/mol (gas phase, no zero-point energy; best shapes found; ±0.7 kcal/mol)

| isomer | energy |
|---|---|
| C=C1SC(Cl)C1=C | 0.0 |
| S=C1CC/C1=C\Cl | 0.7 |
| ClC1SC2=C1CC2 | 37.2 |

| isomer | energy |
|---|---|
| CC/C(Cl)=C(/CC)C(=O)Cl | 0.0 |
| CCC1=C(Cl)CCOC1Cl | 4.4 |
| CC/C(C=O)=C(\Cl)CCCl | 9.1 |
| CC/C(=C\Cl)C(Cl)CC=O | 13.8 |
| C=C/C(Cl)=C(/CC)C(O)Cl | 19.4 |
| CC[C@@]12[C@H](Cl)C[C@@H]1O[C@H]2Cl | 30.7 |

| isomer | energy |
|---|---|
| N=CC#CC(=N)CO | 0.0 |
| N=CC#CC1CON1 | 54.5 |
| NC=C=C=C1CON1 | 61.2 |

| isomer | energy |
|---|---|
| CCC(Cl)OC(C)=N | 0.0 |
| C/C=C\OC(C)(N)Cl | 11.8 |
| C/C=C\OC(N)CCl | 17.1 |

| isomer | energy |
|---|---|
| C=C(OC(O)C=O)C(Cl)Cl | 0.0 |
| OC1COCC(=C(Cl)Cl)O1 | 0.3 |
| O=CCOCC(=O)C(Cl)Cl | 1.8 |
| COCC(OC=O)=C(Cl)Cl | 3.2 |
| O=CCOCC(O)=C(Cl)Cl | 7.2 |
| O=C(CO/C=C/O)C(Cl)Cl | 9.7 |

| isomer | energy |
|---|---|
| CC[SiH](O)/N=C/O | 0.0 |
| CC(O)[SiH2]NC=O | 34.4 |
| C[C@@H]1O[C@H](O)N[SiH2]1 | 46.5 |
| CC(O)[SiH2]/N=C/O | 48.9 |